Lowest calculated barriers found (gas phase, no zero-point energy; relative to the pair in contact; products in contact; machine-learned potential, ±0.7 kcal/mol)

reaction, reaction energy, barrier (kcal/mol)
C[C+](C)C.FC(F)(F)OC1=CC1>>CC(C)(C)CC=C=[O+]C(F)(F)F  -26.6  10.3
C[C+](C)C.FC(F)C1=CC1>>CC(C)(C)F.F[CH+]C1=CC1  8.8  10.7
C[C+](C)C.FC(F)C1=CC1>>CC(C)CF.F[CH+]C1=CC1  17.9  25.3